Calculated relative energies of isomers, eV (electronic energies, gas phase; best shapes found)

| isomer | energy |
|---|---|
| C=C(F)/C(C)=C(/C)N | 0.00 |
| C[C@@H]1C(=N)C[C@@]1(C)F | 0.00 |
| CC1=C(N)CC1(C)F | 0.07 ± 0.02 |
| C=C(N)/C(C)=C(/C)F | 0.08 ± 0.02 |
| C=C(N)[C@@]1(C)C[C@H]1F | 0.59 ± 0.02 |
| C[C@@H](F)[C@]1(C)CC1=N | 0.83 ± 0.02 |

---

| isomer | energy |
|---|---|
| CCC(C)C=O | 0.00 |
| C/C=C/OCC | 0.68 ± 0.01 |
| CCC1CCO1 | 0.86 ± 0.01 |

---

| isomer | energy |
|---|---|
| C/C(N)=C/S[SiH]=C=O | 0.00 |
| C[C@@]1(N)C(=O)[Si@@H]2S[C@@H]21 | 0.12 ± 0.02 |
| CC1(N)C([O-])=[Si]2[SH+]C21 | 0.95 ± 0.02 |

---

| isomer | energy |
|---|---|
| C=CC(c1ccc(F)cc1)S(C)=O | 0.00 |
| C=C[C-](c1ccc(F)cc1)[S+](C)O | 0.99 ± 0.04 |
| C=CC(c1ccc(F)cc1)[S+]([CH2-])O | 1.28 ± 0.04 |

---

| isomer | energy |
|---|---|
| C=CC(COC)S(C)=O | 0.00 |
| C=C[C-](COC)[S+](C)O | 0.98 ± 0.03 |
| C=C[CH-][S+](C)OCOC | 1.12 ± 0.03 |
| COC[C-]1CCO[S+]1C | 1.15 ± 0.03 |
| C=CC(COC)[S+]([CH2-])O | 1.26 ± 0.03 |

---

| isomer | energy |
|---|---|
| CC(=O)C(=O)C(O)P | 0.00 |
| C[C@@]1(O)P[C@H](O)C1=O | 0.02 ± 0.02 |
| C=C(O)C(=O)C(O)P | 0.18 ± 0.02 |
| C[C@@]1(O)O[C@H](P)C1=O | 0.56 ± 0.02 |
| O=C1C[C@@]1(O)[C@H](O)P | 1.69 ± 0.02 |